Computed reactions and barriers (gas phase, electronic energies; relative to separate molecules; ±0.8 kcal/mol)

N[c:3]1cc[cH:4]cc1.O=C[CH:1]=[C:2]=O → N[C@@:3]12C=C[C@@H:4](C=C1)[C:2](=O)[C@@H:1]2C=O ([4+2] cycloaddition): formed C1-C3, C2-C4; ΔE 4.0 kcal/mol   barrier 30.4 kcal/mol

O=C=C[CH:1]=[O:2].c1cc[cH:4]c([NH2:3])c1 → O=C=C[C@@H:1]([OH:2])[C@@H:4]1C=CC=CC1=[NH:3] (addition): broken N3-H5; formed C1-C4, O2-H5; ΔE 14.9 kcal/mol   barrier 31.6 kcal/mol

Nc1ccc[cH:3][cH:4]1.O=[C:1]=C[CH:2]=O → NC1=CC=C[CH:3]([C:1](=O)C=[C:2]=O)[CH2:4]1 (addition): broken C2-H5; formed C1-C3, H5-C4; ΔE 2.0 kcal/mol   barrier 43.5 kcal/mol

O=C[CH:1]=[C:2]=O.c1cc[cH:4]c([NH2:3])c1 → O=C[CH:1]([CH:2]=O)[CH:4]1C=CC=CC1=[NH:3] (addition): broken N3-H5; formed C1-C4, C2-H5; ΔE 10.6 kcal/mol   barrier 59.8 kcal/mol